Isomers by computed energy, kcal/mol (gas phase, electronic energies; best shapes found; ±0.6 kcal/mol)

CN(O)CC(=O)C[SiH3]  0.0
CN(O)C/C(O)=C/[SiH3]  7.8
CN(O)/C=C(/O)C[SiH3]  10.0
CN1CC(O)(C[SiH3])O1  12.8

C#CCC1CC/C1=N\O  0.0
C=C=CN(O)C(=C)C=C  14.0
C=C[C@H]1N(O)[C@@]12C=CC2  16.8
C=C=CN(O)C1=CCC1  21.0

C=C(C=N)C(F)CCl  0.0
C=CC(=N)C(F)CCl  1.3
F[C@H](CCl)[C@@H]1CC=N1  12.4
F[C@H](CCl)[C@]12C[C@H]1N2  42.5

C=C(CC)NC(=O)C(C)=O  0.0
C=C1OCC(CC)NC1=O  6.5
C=C(CC)NC(=O)C(=C)O  10.4
C=C(O/C=C\CC)C(N)=O  17.8
C=C(OC)C(=O)/N=C/CC  31.8
C=C(O/C=C\CC)C(=N)O  32.2
C=C(O/C=C/CC)C(=N)O  32.8
C=C(C=O)OCC(=N)CC  34.8